Calculated relative energies of isomers, kcal/mol (electronic energies, gas phase; best shapes found; ±0.6 kcal/mol)

C[C@@]1(O)CC=C[C@@H](Cl)C1  0
CC1=C[C@@H](Cl)C[C@@H](C)O1  2
C=C1C[C@@H](Cl)C[C@]1(C)O  5
C=CCC(Cl)CC(C)=O  9
C=CCC(Cl)/C=C(/C)O  19
C=CCC(Cl)CC(=C)O  22

CCC(C)C(=C=CO)C=O  0
C[C@H](C#CCO)[C@H](C)C=O  6
C[C@H]1[C@H](C)C(=C=CO)[C@@H]1O  13

CN[C@@H]1NOC(=O)[C@@H]1C  0
CNC(O)NC(C)=C=O  1
CNC(NO)C(C)=C=O  30

C=CC(=O)C#CC(C)(C)Cl  0
C=C=C(O)C#CC(C)(C)Cl  26
C=CC(O)=C=C1CC1(C)Cl  27
C=C1OC1=C=CC(C)(C)Cl  40

CC1(C)C[C@@H]2C[C@@H]2C1=S  0
C=C(C=C=S)C(C)(C)C  15
C=C=CC(=S)C(C)(C)C  24
C#CC(=S)C(C)(C)CC  27
C=C=C=C(S)C(C)(C)C  33

CN1C=CP(O)C/C1=N\O  0
CN1[C]CC(PO)/C1=N\O  42
C#CN(C)/C(CPO)=N/O  49